Loss of hydrogen cyanide: 6 computed examples (gas phase, electronic energies; products apart; closed-shell steps only; ±0.6 kcal/mol)

barrier, reaction energy in kcal/mol
O=C=C1N(O)C=NOC1(F)F>>C#N.O=C1OC(F)(F)/C1=N\O  45.1  -34.7
C=NCC1=CCC(CC)=C1C>>C#N.C=C1CCC(CC)=C1C  42.9  0.6
CN(C=N)CNC1=C(O)C1>>C#N.CNCNC1=C(O)C1  68.8  17.8
C=C=C(N=C)C(N)=O>>C#N.CC#CC(N)=O  46.0  3.8
CC/C=C(/C)SC#N>>C#N.C/C=C/C(C)=S  50.1  17.3
C=NCC#CNC>>C#N.C=C=CNC  44.4  -1.3